Ring opening, calculated barrier and reaction energy (electronic energies, gas phase; closed-shell steps only)

barrier, reaction energy in kJ/mol
- COC(=O)[C@H]1O[C@@H]1NC(C)=O → CO/C([O-])=C\O/C=[NH+]/C(C)=O: 221 ± 3, 144 ± 3
- CC1(N)C=NC1=S → C#[N+]/C([S-])=C(\C)N: 162 ± 9, 80 ± 2
- CC1N=[NH+][C-]=C1Cl → C/C=N/NC#CCl: 129 ± 2, -11 ± 2
- C#CC[C@H]1O[C@H]1CF → C#CC[CH-]/[O+]=C/CF: 257 ± 9, 177 ± 2
- CS[C@H]1O[C@H]1C=O → C/[S+]=C/O/C=C/[O-]: 164 ± 2, 149 ± 2
- BC(C)(C)C1C=CC1 → BC(C)(C)/C=C/C=C: 137 ± 2, -54 ± 2